Calculated relative energies of isomers, eV (gas phase, electronic energies; best shapes found)

CC(C)=C(C=O)C(C)C  0.00
CC(C)=C1COCC1C  0.11 ± 0.02
C=C(C(C)C)C(C)C=O  0.12 ± 0.02
CC(C)[C@]12COC[C@H]1C2  0.41 ± 0.02
C=C(C)C(=C)C(C)CO  0.47 ± 0.02
C=C(C)C(CO)=C(C)C  0.51 ± 0.02
CC(C)[C@]12CO[C@H]1[C@H]2C  1.49 ± 0.02

C=C(NCC)C1=CNCO1  0.00
CCN=C=C1OCNC1C  0.48 ± 0.03
CCNC1=C2OCNC2C1  1.03 ± 0.03
CCNC1=C2OC[NH2+]C2[CH-]1  3.10 ± 0.03

C[C@H]1N[SiH2][C@@H](C)C2=C1C2  0.00
C=CC1=C(C(C)(N)[SiH3])C1  1.30 ± 0.03
C[C@H]1N[C@](C)([SiH3])C2=C1C2  2.06 ± 0.03

Sc1c[nH]c2ccccc12  0.00
c1ccc2c(c1)N[C@H]1S[C@@H]21  0.54 ± 0.03
SC1=c2ccccc2=NC1  1.13 ± 0.03
SC1=C2C=CC=CC2N=C1  1.73 ± 0.03
[S-]C1=C2CC=CC=C2[NH+]=C1  1.81 ± 0.09

C[BH2-][N+]1=CC(Cl)CC1  0.00
C[BH-]1C=[NH+]CCC1Cl  0.13 ± 0.03
CB[C@H]1NCC[C@@H]1Cl  0.32 ± 0.03

CN1C(=S)C=CCC1O  0.00
C=CCC(=S)N(C)C=O  0.45 ± 0.03
C=C/C=C(/S)N(C)C=O  0.75 ± 0.03
C=C/C=C([S-])\[N+](C)=C/O  1.72 ± 0.03